Isomers by computed energy, kcal/mol (electronic energies, gas phase; best shapes found; ±0.8 kcal/mol)

C[C@@H]1CC[C@@H]2C=CO[C@@]1(Cl)O2  0.0
C[C@@H]1[C@@H]2C=CO[C@@](Cl)(O2)[C@@H]1C  5.6
C=C[C@@H](C)[C@]1(Cl)OC=CCO1  19.3
C[C@@H]1[C@@H](C)C2=CCO[C@@]1(Cl)O2  32.4